[4+2] cycloaddition, calculated (electronic energies, gas phase; relative to separate molecules; ±4 kJ/mol)

(barrier, reaction energy; kJ/mol)
C[Si]1(F)C=N1.Cc1ccc(F)o1 → C[C@]12C=C[C@](F)(O1)N1[C@H]2[Si@@]1(C)F: 66, -65
C=Cc1c[nH]n(O)oo1.NC(N)=C1CC1 → NC1(N)C2NN(O)OOC2=CCC12CC2: 82, -193
N=C1C=CC1Br.S=NCCl → ClCN1SNC2=C[C@H]1[C@H]2Br: 86, +62
C=C=C=C(O)P.O=C1C/C1=C\Cl → O=C1C[C@]12CC#C[C@](O)(P)[C@H]2Cl: 87, -98
C=C=C=C(O)P.O=C1C/C1=C\Cl → O=C1C[C@]12[C@@H](Cl)CC#C[C@]2(O)P: 94, -93
C/C=C(\F)OC.C=CC1=NC1C → CO[C@]1(F)[C@@H](C)CC=C2[C@H](C)N21: 113, -151
C=C(C=N)CC.N=C/C=C/ON → CCC1=CN[C@H](C=N)[C@@H](ON)C1: 116, -129
C=C/C=C(/C)S.PC1C=N1 → C[C@]1(S)C=CCN2[C@@H](P)[C@H]21: 131, -172
C#CC#CNC.O/C=C/C1CC1 → CNC1=C=C=C[C@H](O)[C@H]1C1CC1: 147, -46
C=C1C=CC1=C.C=CO/N=C/C → C=C1C2=C[C@H]1C[C@H](O/N=C/C)C2: 148, +14
C=C1C=CC1=C.C=CO/N=C/C → C=CON1[C@H](C)CC2=C[C@@H]1C2=C: 158, +90
C=C1C=CC1=C.C=CO/N=C/C → C=CON1CC2=C[C@H](C2=C)[C@@H]1C: 160, +99